Lowest calculated barriers found (gas phase, electronic energies; reactants and products apart; closed-shell steps only; machine-learned potential)

reaction, reaction energy, barrier (kcal/mol)
N/C=C1\COC1(N)N=S>>N/C=C1\COC(N)=[N+]1[S-],-47.9 ± 2.1,13.5 ± 2.1
N/C=C1\COC1(N)N=S>>N/C=C1\COSN=C1N,-45.4 ± 2.1,29.1 ± 2.1
N/C=C1\COC1(N)N=S>>N[C@@H]1SN[C@]2(N)OC=C12,-14.3 ± 2.1,45.7 ± 2.1
CCOCOC(N)(O)C#N>>CCOCOC(=O)C#N.N,1.9 ± 0.7,34.9 ± 0.7
CCOCOC(N)(O)C#N>>CCOCO.N#CC(N)=O,-2.9 ± 0.7,37.9 ± 0.7
CCOCOC(N)(O)C#N>>CCOCO.N#CC(=N)O,8.7 ± 0.7,55.2 ± 0.7
CCOCOC(N)(O)C#N>>CCOCOC(=N)C#N.O,7.8 ± 0.7,56.7 ± 0.7
C=C(C)C1CNC/C1=C\C>>CC1=C2CNC[C@@H]2[C@H](C)C1,-12.7 ± 0.7,109.1 ± 0.8
CCC=C(F)F.COCC1OP1>>CC[C@@H](C(F)F)P1O[C@H]1COC,-33.2 ± 0.8,30.0 ± 0.8
NOC(=O)C12C=C1O2>>C#CC(=O)ON.[C-]#[O+],-62.3 ± 0.6,27.8 ± 0.6
C/C(O)=C(\OCN)PS>>C=N.CC(O)C(=O)PS,10.6 ± 0.7,39.0 ± 0.6
C/C(O)=C(\OCN)PS>>C/C(O)=C(\O)PS.C=N,15.4 ± 0.6,49.9 ± 0.6
C/C(O)=C(\OCN)PS>>C.NCOC(=C=O)PS,19.4 ± 0.6,89.3 ± 0.6
C=CCN=C=C(C)C>>C=CCC(C)(C)C#N,-33.2 ± 0.6,19.2 ± 0.6
C=CCN=C=C(C)C>>C#C.C=NC=C(C)C,28.7 ± 0.6,66.2 ± 0.6
C=CCN=C=C(C)C>>C=C/C=[NH+]\[C-]=C(C)C,29.6 ± 0.6,73.5 ± 0.6
C=C=NC(O)C=N>>C=C1[N-]C(O)C=[NH+]1,11.9 ± 0.5,21.2 ± 0.5
C=C=NC(O)C=N>>CC#N.N=CC=O,-12.5 ± 0.5,27.5 ± 0.5
C=C=NC(O)C=N>>N#CCC(O)C=N,-26.7 ± 0.5,43.8 ± 2.1
C=C=NC(O)C=N>>C#CN1[C@@H](N)[C@@H]1O,30.4 ± 0.5,46.6 ± 0.6
CC1COP1>>C=CC.O=P,18.1 ± 0.3,42.9 ± 0.4
CC1COP1>>OCC1CP1,7.4 ± 0.3,82.8 ± 0.4
C=CO/C=C(\CCC)OC>>C=C.CC/C=C(/C=O)OC,8.2 ± 0.4,64.8 ± 2.0
C=CO/C=C(\CCC)OC>>C#C.CCCC(C=O)OC,26.9 ± 0.4,65.4 ± 0.4
C=CO/C=C(\CCC)OC>>CCC/C(=C\CC=O)OC,-18.6 ± 0.4,80.1 ± 0.4
C=CO/C=C(\CCC)OC>>CC[C@@H]1C(OC)=CO[C@@H]1C,-16.5 ± 0.4,89.6 ± 0.4
CSC1=C(C)N[C@@H](N)[C@H]1C>>CS[C@H](C(C)=N)[C@H](C)C=N,8.7 ± 0.7,50.8 ± 0.7
CSC1=C(C)N[C@@H](N)[C@H]1C>>CS/C(=C(\C)N)C(C)C=N,10.1 ± 0.7,58.9 ± 0.7
C/C(=C/O)C(O)(O)F>>CC(C=O)=C(O)O.F,-1.5 ± 0.6,20.2 ± 0.6
C/C(=C/O)C(O)(O)F>>C/C(=C/O)C(=O)O.F,-10.9 ± 0.6,26.9 ± 0.6
C/C(=C/O)C(O)(O)F>>C/C(C=O)=C(/O)F.O,6.6 ± 0.6,35.8 ± 0.6
C/C(=C/O)C(O)(O)F>>C/C(C=O)=C(\O)F.O,15.4 ± 0.6,38.8 ± 0.6
C/C(=C/O)C(O)(O)F>>C/C(=C/O)C(=O)F.O,-4.2 ± 0.6,46.8 ± 0.6
C/C(=C/O)C(O)(O)F>>C[C@@]1(F)[C@H](O)C1(O)O,30.4 ± 0.6,60.0 ± 0.6